Lowest calculated barriers found (gas phase, electronic energies; products apart; closed-shell steps only; machine-learned potential)

C=C(C)C(=O)C(C)C=S
- C[C@@H]1C(=O)[C@@]2(C)C[C@@H]1S2: barrier 146 ± 9 kJ/mol, ΔE = -56 ± 3 kJ/mol
- C=C1CSCC(C)C1=O: barrier 172 ± 3 kJ/mol, ΔE = -63 ± 3 kJ/mol
- C=C(C)C(=O)/C(C)=C\S: barrier 222 ± 3 kJ/mol, ΔE = -1 ± 3 kJ/mol
- CC(C)=C([O-])C(C)C#[S+]: barrier 235 ± 9 kJ/mol, ΔE = +206 ± 9 kJ/mol
- C=CC=S.CC(C)=C=O: barrier 251 ± 3 kJ/mol, ΔE = +119 ± 3 kJ/mol
- CC1=C2O[C@@H](SC1)[C@@H]2C: barrier 269 ± 3 kJ/mol, ΔE = +233 ± 3 kJ/mol
- C=CC(=O)C(=C)C.C=S: barrier 282 ± 9 kJ/mol, ΔE = +124 ± 3 kJ/mol

CON1C(N)(N)C1(C)C#CF
- C/C(C#CF)=N/C(=N)N.CO: barrier 112 ± 3 kJ/mol, ΔE = -171 ± 3 kJ/mol
- CC(F)=C=C(C)C(N)(N)N=O: barrier 258 ± 3 kJ/mol, ΔE = -144 ± 3 kJ/mol

CON(C)C(C)OC(C)C
- C=NC(C)OC(C)C.CO: barrier 246 ± 3 kJ/mol, ΔE = -62 ± 3 kJ/mol
- CCC.CON(C)C(C)=O: barrier 410 ± 3 kJ/mol, ΔE = -29 ± 3 kJ/mol

C/N=C(\CN)NP
- CN(P)C(=N)CN: barrier 126 ± 2 kJ/mol, ΔE = +6 ± 2 kJ/mol
- CN/C(CN)=N/P: barrier 190 ± 2 kJ/mol, ΔE = -6 ± 2 kJ/mol
- C=NC(=C)NP.N: barrier 293 ± 2 kJ/mol, ΔE = +96 ± 2 kJ/mol